Substituent effects on [R]CCN=O ([1,3] hydrogen shift), calculated (gas phase, no zero-point energy; closed-shell steps only; lowest routes found; from a machine-learned potential, ±0.5 kcal/mol)

R = trifluoromethoxy: O=NCCOC(F)(F)F → O/N=C/COC(F)(F)F

R,barrier / kcal/mol,reaction energy / kcal/mol
bromo,60,-16
2-oxopropyl,60,-16
dimethylphosphino,60,-17
chloro,60,-16
methylsulfonyl,61,-17
vinyl,61,-16
trifluoromethoxy,61,-15
amino,61,-15
hydroxy,61,-16
acetoxy,61,-15
isopropenyl,61,-16
4-methylphenyl,61,-16
2-thienyl,61,-16
ethyl,61,-16
4-pyridyl,61,-16
formyl,61,-14
allyl,61,-16
mercapto,61,-16
carbamoyl,62,-14
methoxycarbonyl,62,-14
acetyl,62,-14
carboxy,63,-14